[1,3] hydrogen shift, calculated barrier and reaction energy (gas phase, electronic energies; closed-shell steps only; from a machine-learned potential, ±3 kJ/mol)

(barrier, reaction energy; kJ/mol)
- CB(C)CS(C)=O → C[B-](C)=C[S+](C)O: 161, +51
- CC1=C/C(=C\Cl)NS1 → Cc1cc(CCl)ns1: 194, -116
- COP(C)(=O)OCC(N)=O → COP(C)(=O)OCC(=N)O: 212, +51
- COP(=O)(CC(C)=O)OC → COP(=O)(/C=C(/C)O)OC: 229, -2
- CC1=C(F)C(N)=CCO1 → CC1=C(F)C(=N)CCO1: 247, -30
- N#CCC(O)C(=O)CCS → N#CCC(O)/C(O)=C/CS: 318, +39